Retro-[2+2] cycloaddition, calculated (electronic energies, gas phase; products apart; closed-shell steps only)

(reaction energy, barrier; kcal/mol)
C[C@@]1(C=S)CO[C@H]1O → C=C(C)C=S.O=CO: -14.6 ± 0.6, 45.2 ± 0.6
C[C@@H]1CO[C@@]12CCO2 → C/C=C1/CCO1.C=O: +18.9 ± 0.3, 53.1 ± 0.3
C[C@@H]1C(=O)O[C@@H]1CCl → CC=C=O.O=CCCl: +35.2 ± 0.6, 58.0 ± 0.6
OCC1(O)CCO1 → C=C(O)CO.C=O: +18.8 ± 0.3, 45.7 ± 0.3
C=C1OCC1(Br)C(=O)F → C=C=C(Br)C(=O)F.C=O: +25.4 ± 0.6, 56.8 ± 2.1
C=C1OCC1(Br)C(=O)F → C=C(Br)C(=O)F.C=C=O: +4.4 ± 0.6, 60.0 ± 0.7
C[C@@H]1CO[C@@]12CCO2 → C=C1OCC1C.C=O: +18.4 ± 0.3, 53.2 ± 0.3
C[C@@]1(N)O[C@@H](C(=O)O)S1 → CC(N)=O.O=C(O)C=S: -2.7 ± 0.7, 17.3 ± 0.6
C[C@@H]1CO[C@@]12CCO2 → C=C.CC1COC1=O: -7.7 ± 0.3, 54.0 ± 0.3
C=CC1=NOC1 → C=CC#N.C=O: -31.3 ± 0.4, 41.6 ± 2.0